Ring closure (ring of 4), calculated reaction energy and barrier (electronic energies, gas phase; closed-shell steps only)

reaction energy, barrier in kcal/mol
C=COC=C=NC(=C)O | C=CO/C=C1/CC(O)=N1 | -14.9 ± 0.6 | 30.3 ± 0.6
C=CC(C=C)=C(F)Br | C=CC1=CCC1(F)Br | -0.6 ± 0.6 | 41.0 ± 0.6
CC(/C=C/N=O)CN | C[C@H](CN)[C@@H]1C=NO1 | -0.8 ± 0.6 | 33.8 ± 0.6
C=C/N=C(/N)C(=O)F | NC1(C(=O)F)CC=N1 | 11.4 ± 0.6 | 32.4 ± 0.6
C=C/C(C)=C(\O)C=O | CC1=CCC1(O)C=O | 13.4 ± 0.3 | 55.0 ± 0.3
C=CC(=C)O/C(C)=C/Cl | C/C(=C\Cl)OC1=CCC1 | 9.3 ± 0.6 | 47.8 ± 0.7
CC=C=C/C(O)=C\C | C/C=C1\C=C(O)C1C | -5.2 ± 0.3 | 39.9 ± 0.3
C#CN=C=C(C)/C=C/C | C/C=C/C(C)=C1/C=C=N1 | 55.1 ± 2.1 | 81.7 ± 2.1
B/C=C(/C=C)CC | BC1CC=C1CC | 13.9 ± 0.5 | 45.2 ± 0.5
C=C(Br)/N=C(/N)Br | NC1(Br)CC(Br)=N1 | 9.9 ± 0.5 | 42.3 ± 0.5